Computed reactant, transition state and product (electronic energies, gas phase; from a machine-learned potential, ±0.5 kcal/mol)

COC(O)N=C=S → COC=O.N#CS

Reactant (Å):
C 0.278 1.563 1.127
O -0.724 0.582 0.916
C -0.564 -0.087 -0.263
O -1.676 -0.895 -0.379
N 0.676 -0.871 -0.242
C 1.120 -1.791 -0.871
S 1.771 -2.996 -1.641
H 0.282 2.295 0.315
H 1.263 1.101 1.203
H 0.031 2.059 2.059
H -0.465 0.608 -1.107
H -1.639 -1.352 -1.221

Transition state (Å), 15.0 kcal/mol above it:
C -0.028 1.716 1.028
O -0.872 0.575 0.774
C -0.572 -0.097 -0.282
O -1.328 -1.122 -0.493
N 1.342 -0.849 0.167
C 1.305 -1.743 -0.612
S 0.971 -2.870 -1.726
H -0.115 2.428 0.210
H 0.994 1.364 1.139
H -0.400 2.151 1.946
H -0.048 0.382 -1.101
H -0.896 -1.723 -1.154

Product (Å), at -0.9 kcal/mol:
C -0.202 1.273 1.258
O -0.845 0.235 0.507
C -0.888 0.402 -0.810
O -1.281 -0.458 -1.553
N 2.232 -0.551 -0.223
C 1.630 -1.509 -0.484
S 0.765 -2.913 -0.856
H -0.351 2.240 0.781
H 0.859 1.051 1.336
H -0.665 1.276 2.237
H -0.543 1.386 -1.155
H -0.357 -2.219 -1.141

Bond lengths, start to saddle to product (Å; atoms in order): C3-N5 1.47, 2.11, 3.31; O4-H12 0.96, 0.99, 2.03; S7-H12 3.81, 2.26, 1.35